Isomers by computed energy, kcal/mol (gas phase, no zero-point energy; best shapes found; ±0.6 kcal/mol)

| isomer | energy |
|---|---|
| C=CC1=CC(N)CC1=S | 0.0 |
| C=CC1=C(SN)CC=C1 | 7.2 |
| C/C=C1/C(=S)C[C@H]2N[C@@H]12 | 10.8 |
| C=C[C@H]1C(=S)C[C@@H]2N[C@H]12 | 18.4 |
| C=CC1=C([S-])CC(=[NH2+])C1 | 22.3 |
| C=CC1=CC([NH3+])C=C1[S-] | 38.8 |